Calculated relative energies of isomers, kcal/mol (gas phase, no zero-point energy; best shapes found; ±0.5 kcal/mol)

isomer,energy
NP1CC(=O)C1=O,0.0
N=PCC(=O)C=O,8.6
N=PCC(O)=C=O,24.7